Calculated reactions (gas phase, no zero-point energy; from a machine-learned potential, ±0.3 kcal/mol)

product, barrier (kcal/mol)

Start: COCC(C)[C+](C)C
C[C@H]1C[C@@H](C)[O+](C)C1	36.9